Computed reactions, easiest found (gas phase, electronic energies; products apart; closed-shell steps only; from a machine-learned potential, ±0.7 kcal/mol)

# CC(=O)N(C)CS(C)(=O)=O
* C=S1(=O)CN(C)C(C)(O)O1, energy change 57.8 kcal/mol, Ea = 64.3 kcal/mol
* C=NC(C)=O.C=S(C)(=O)O, energy change 72.7 kcal/mol, Ea = 98.2 kcal/mol
* C/N=C\S(C)(=O)=O.CC=O, energy change 46.2 kcal/mol, Ea = 100.7 kcal/mol
* CN1CS2(C)(=O)OCC1O2, energy change 72.7 kcal/mol, Ea = 109.5 kcal/mol